Lowest calculated barriers found (gas phase, electronic energies; reactants and products apart; closed-shell steps only)

Start: C=CC(F)(S)Cl.NO[C@@H]1O[C@H]1S

| product | barrier (kJ/mol) | reaction energy (kJ/mol) | kind |
|---|---|---|---|
| C[C@@H](NO[C@@H]1O[C@H]1S)[C@](F)(S)Cl | 206 ± 4 | -98 ± 4 | addition |
| C[C@H](NO[C@@H]1O[C@H]1S)[C@](F)(S)Cl | 327 ± 4 | -99 ± 4 | addition |

Start: CCC1=C(N)COC[N+]12[BH2-]C2

| product | barrier (kJ/mol) | reaction energy (kJ/mol) | kind |
|---|---|---|---|
| CBN1COCC(N)=C1CC | 171 ± 9 | -157 ± 3 |  |
| C.C=C1C(=N)COC[N+]12[BH2-]C2 | 313 ± 3 | 88 ± 3 | loss of methane |